Calculated reactions (gas phase, electronic energies; relative to separate molecules; closed-shell steps only; from a machine-learned potential, ±2 kJ/mol)

reaction, barrier (kJ/mol)
NCCNO.ON=C=C=C=S>>NCCNO/C(C=C=S)=N\O,133
C/C=C(\C)OC(=O)O/C=N/C>>C/N=C/OC(=O)O.C=C=CC,236
C/C=C(\C)OC(=O)O/C=N/C>>C=C1OC(=O)OCN(C)C1C,260
OC1CCOC1(Cl)Cl>>Cl.OC1=C(Cl)OCC1,162
OC1CCOC1(Cl)Cl>>O[C@]1(Cl)OCC[C@H]1Cl,236
OC1CCOC1(Cl)Cl>>O=C(Cl)C(O)CCCl,276
OC1CCOC1(Cl)Cl>>ClC1(Cl)C=CCO1.O,302
OC1CCOC1(Cl)Cl>>CCOC(Cl)(Cl)C=O,386
OC1CCOC1(Cl)Cl>>O=CCCOC(Cl)Cl,389
OC1CCOC1(Cl)Cl>>O=C1CCOC1(Cl)Cl.[H][H],398